Loss of hydrogen bromide, calculated barrier and reaction energy (gas phase, no zero-point energy; products apart; closed-shell steps only; ±0.6 kcal/mol)

(barrier, reaction energy; kcal/mol)
- C=C(C)[C@@H](CC)N[C@@H](O)Br → Br.C=C(C)C(CC)NC=O: 3.3, -2.3
- C/C=C(\N=O)C(C)(O)Br → Br.C/C=C(\N=O)C(C)=O: 30.1, +10.6
- F[C@@H]1CC[C@H](Br)S1 → Br.FC1CC=CS1: 44.1, +17.6
- CCOCC(Br)PO → Br.CCO/C=C/PO: 51.6, +13.4
- OCC(O)(CCBr)B1CNC1 → Br.C=CC(O)(CO)B1CNC1: 63.2, +26.6
- C=C(Br)/C(=N/C)SC → Br.C=C=C(N=C)SC: 69.5, +34.7